Easiest reactions found, calculated (gas phase, no zero-point energy; products apart; from a machine-learned potential)

Reactions of C[SiH2][C@@H](C)[C@@](C)(O)S
- C[SiH2]C(C)C(C)=S.O: barrier 166 ± 2 kJ/mol, reaction energy 32 ± 2 kJ/mol
- C[SiH2]C(C)C(C)=O.S: barrier 168 ± 2 kJ/mol, reaction energy 21 ± 2 kJ/mol
- C/C=C(\C)S.C[SiH2]O: barrier 175 ± 2 kJ/mol, reaction energy -42 ± 2 kJ/mol
- C=C(O)C(C)[SiH2]C.S: barrier 219 ± 2 kJ/mol, reaction energy 76 ± 2 kJ/mol
- C[SiH2]/C(C)=C(/C)O.S: barrier 224 ± 2 kJ/mol, reaction energy 66 ± 2 kJ/mol
- C=C(S)C(C)[SiH2]C.O: barrier 275 ± 2 kJ/mol, reaction energy 61 ± 2 kJ/mol
- C[SiH2]/C(C)=C(\C)S.O: barrier 276 ± 2 kJ/mol, reaction energy 48 ± 2 kJ/mol
- CC(=O)S.CC[SiH2]C: barrier 352 ± 2 kJ/mol, reaction energy 22 ± 2 kJ/mol
- C.C[SiH2]C(C)C(O)=S: barrier 361 ± 9 kJ/mol, reaction energy 7 ± 2 kJ/mol


Reactions of NCC(O)P1BC1
- BC/P=C(\O)CN: barrier 41 ± 2 kJ/mol, reaction energy -23 ± 2 kJ/mol
- NC/C=[O+]\[BH-]1CP1: barrier 250 ± 2 kJ/mol, reaction energy -26 ± 2 kJ/mol